Lowest calculated barriers found (gas phase, no zero-point energy; products apart)

Reactant: C=C1SCN=C1Br
Product: C=NC1(Br)SC1=C
Barrier: 51.0 ± 0.6 kcal/mol
Reaction energy: 35.2 ± 0.5 kcal/mol

Reactant: C=C1SCN=C1Br
Product: C=N/C(Br)=C1/CS1
Barrier: 58.3 ± 0.6 kcal/mol
Reaction energy: 35.1 ± 0.5 kcal/mol

Reactant: C=C1SCN=C1Br
Product: BrCC1=C=NCS1
Barrier: 73.9 ± 2.1 kcal/mol
Reaction energy: 61.1 ± 2.1 kcal/mol

Reactant: C=C1SCN=C1Br
Product: Cc1scnc1Br
Barrier: 79.5 ± 0.5 kcal/mol
Reaction energy: -16.1 ± 0.5 kcal/mol

Reactant: C=C1SCN=C1Br
Product: Br[C@]12C[C@H]1SC=N2
Barrier: 96.8 ± 2.1 kcal/mol
Reaction energy: 9.9 ± 0.5 kcal/mol

Reactant: C=C(COC(C)C)N=O
Product: C=C(C)N=O.CC(C)=O
Barrier: 39.5 ± 0.6 kcal/mol
Reaction energy: -3.9 ± 0.6 kcal/mol

Reactant: C=C(COC(C)C)N=O
Product: C=C(CO)N=O.C=CC
Barrier: 68.8 ± 0.6 kcal/mol
Reaction energy: 18.2 ± 0.6 kcal/mol